Calculated reactions (gas phase, electronic energies; relative to separate molecules; closed-shell steps only)

Reactions of CCN(CCl)C1CN1C
1. C=NCCN(CC)CCl; Ea = 231 ± 3 kJ/mol
2. CCN(CCl)/C(C)=N\C; Ea = 276 ± 9 kJ/mol
3. C=NC(C)N(CC)CCl; Ea = 295 ± 9 kJ/mol
4. C=C.CN1CC1NCCl; Ea = 361 ± 3 kJ/mol  (loss of ethylene)

---

Reactions of C=C(CC[SiH3])OC(C)NC
1. C/C=N\C.CC(=O)CC[SiH3]; Ea = 136 ± 3 kJ/mol
2. C/C=N\C.C=C(O)CC[SiH3]; Ea = 191 ± 3 kJ/mol
3. C=C(C)OC(C)NC.C=[SiH2]; Ea = 278 ± 3 kJ/mol
4. C#CCC[SiH3].CNC(C)O; Ea = 341 ± 3 kJ/mol

---

Reactions of CNC(C)(Br)Br.O=CC(F)CO
1. CN([C@@H](O)[C@@H](F)CO)C(C)(Br)Br; Ea = 147 ± 4 kJ/mol  (addition)
2. CN(C=O)C(C)(Br)Br.OCCF; Ea = 282 ± 4 kJ/mol

---

Reactions of C=CC1C=CCC1.O=[N+]([O-])O
1. ON1OC[C@@H]([C@@H]2C=CCC2)O1; Ea = 119 ± 3 kJ/mol  ([3+2] cycloaddition)
2. C=C[C@@H]1CC[C@H]2ON(O)O[C@@H]12; Ea = 120 ± 3 kJ/mol  ([3+2] cycloaddition)
3. C=C[C@@H]1CC[C@@H]2ON(O)O[C@H]12; Ea = 123 ± 3 kJ/mol  ([3+2] cycloaddition)
4. ON1OC[C@@H]([C@H]2C=CCC2)O1; Ea = 124 ± 3 kJ/mol  ([3+2] cycloaddition)
5. C=CC1CCC=CO1.O=NO; Ea = 354 ± 9 kJ/mol

---

Reactions of C=CN(O)C(O)ON
1. C/C=N\O.NOC=O; Ea = 167 ± 2 kJ/mol
2. C[C@@H]1NO[C@H](O)N1O; Ea = 262 ± 2 kJ/mol

---

Reactions of CC(C)=C(C)C(C)O
1. C=C(C)/C(C)=C/C.O; Ea = 265 ± 1 kJ/mol  (loss of water)
2. C=CC(C)=C(C)C.O; Ea = 279 ± 1 kJ/mol  (loss of water)
3. CC(C)[C@@]1(C)O[C@@H]1C; Ea = 292 ± 1 kJ/mol
4. C/C=C(/C)C(C)(C)O; Ea = 295 ± 1 kJ/mol  ([1,3] shift of a group)
5. C.C=C(C)/C(C)=C/O; Ea = 317 ± 1 kJ/mol  (loss of methane)
6. CC=C(C)C.CC=O; Ea = 340 ± 2 kJ/mol  (loss of acetaldehyde)